Addition: 6 computed examples (electronic energies, gas phase; relative to separate molecules; closed-shell steps only; machine-learned potential, ±0.8 kcal/mol)

barrier, reaction energy in kcal/mol
- ClC1CC=NS1.O=C1C/C1=C/Cl → OC1=C([C@H](Cl)[C@@]2(Cl)CC=NS2)C1: 61.3, -17.1
- CC1=NCC1=N.CCOC=S → CCOCSC1(C)N=CC1=N: 36.6, -4.1
- CC1(Br)C=CO1.C[SiH2]C(F)Cl → C[Si@H]([C@@H](F)Cl)[C@H]1CO[C@]1(C)Br: 63.6, -38.9
- C=CNF.N/C=C(\F)PF → N[C@H](C/C=N\F)[C@H](F)PF: 28.5, -30.2
- N=N/C(Cl)=C/N.N[C@]12C[C@H]1N2O → N/N=C(/Cl)[C@@H](N)N[C@]12C[C@H]1N2O: 28.6, -11.9
- C=CC(Br)C#N.CC(C)(O)NN → C[C@H]([C@H](Br)C#N)N(N)C(C)(C)O: 55.5, -21.3